Retro-[4+2] cycloaddition: 6 computed examples (gas phase, electronic energies; products apart; closed-shell steps only)

(reaction energy; kJ/mol)
CCC1=NO[C@H](O)C[C@@H]1CF → C=CO.CC/C(=C\CF)N=O: 221 ± 3
C=C1ON=C(C)SC1C → C=C=CC.CC(=S)N=O: 270 ± 9
CC1=C(F)N(C)OC(C)C1 → C=C(C)/C(F)=N/C.CC=O: -75 ± 3
C[C@H]1CN=CC[C@H]1CCN → C/C=C\CCN.C=CN=C: 183 ± 3
O=C(Cl)C1=NCPCO1 → C=NC(=O)C(=O)Cl.C=P: 138 ± 3
CC1CON=C(O)P1C → C/P=C(/O)N=O.C=CC: 202 ± 9